Easiest reactions found, calculated (electronic energies, gas phase; relative to separate molecules; ±0.8 kcal/mol)

Reactant: C=CO.CN(C)/C=C/C#N
Product: C=COC(=N)/C=C/N(C)C
Barrier: 42.8 kcal/mol
Reaction energy: -7.8 kcal/mol

Reactant: C=CO.CC(=O)/C=C/N(C)C
Product: CC(=O)C(CC=O)CN(C)C
Barrier: 44.3 kcal/mol
Reaction energy: -19.2 kcal/mol

Reactant: C=CO.CC(=O)/C=C/N(C)C
Product: CN(C)[C@H]1[C@H](CC=O)[C@]1(C)O
Barrier: 47.6 kcal/mol
Reaction energy: -1.5 kcal/mol

Reactant: C=CO.CC(=O)/C=C/N(C)C
Product: C=C(/C=C/N(C)C)OCCO
Barrier: 53.7 kcal/mol
Reaction energy: 1.4 kcal/mol

Reactant: C=CO.CC(=O)/C=C/N(C)C
Product: C/C(O)=C\C(/C=C/O)N(C)C
Barrier: 83.6 kcal/mol
Reaction energy: -1.1 kcal/mol

Reactant: C=CO.CC(=O)/C=C/N(C)C
Product: CC[C@H](O)[C@@H](C=C=O)N(C)C
Barrier: 92.8 kcal/mol
Reaction energy: -7.2 kcal/mol

Reactant: C=CO.CN(C)/C=C/C(F)F
Product: CN(C)C(CC=O)CC(F)F
Barrier: 22.4 kcal/mol
Reaction energy: -25.0 kcal/mol

Reactant: C=CO.CN(C)/C=C/S
Product: C[C@H](O)[C@@H](C=S)N(C)C
Barrier: 21.3 kcal/mol
Reaction energy: -17.1 kcal/mol

Reactant: C=CO.CN(C)/C=C/S
Product: CN(C)C(CS)CC=O
Barrier: 21.7 kcal/mol
Reaction energy: -25.9 kcal/mol

Reactant: C=CO.CN(C)/C=C/S
Product: C=COC(CS)N(C)C
Barrier: 26.5 kcal/mol
Reaction energy: -11.3 kcal/mol

Reactant: C=CO.CN(C)/C=C/S
Product: C=COC(S)CN(C)C
Barrier: 52.9 kcal/mol
Reaction energy: -7.3 kcal/mol